Computed activation energies (gas phase, no zero-point energy)

reaction, barrier (kJ/mol)
C=C[C@]1(N=C)O[C@H]1C >> C=CC1=NCOC1C  135 ± 2
C=C[C@]1(N=C)O[C@H]1C >> C=CO/C(C=C)=N\C  176 ± 2
C=C[C@]1(N=C)O[C@H]1C >> C=C[C-](N=C)/[O+]=C\C  189 ± 9
C=C[C@]1(N=C)O[C@H]1C >> C#N.C/C=C1\OC1C  235 ± 2
C=C[C@]1(N=C)O[C@H]1C >> C=CC(O)(C=C)N=C  260 ± 2
C=C[C@]1(N=C)O[C@H]1C >> C[C@@H]1O[C@@H]2CCN=C21  265 ± 3
C=C[C@]1(N=C)O[C@H]1C >> C=N/C(=C/C)C(C)=O  267 ± 2